Computed reactions and their energies (gas phase, no zero-point energy; products apart, ions in contact; ±0.7 kcal/mol)

CN[CH:1](N)[S:2]SN=C(C)C → CC(C)=NS[S-:2].CN[CH:1]=[NH2+] (dissociation): broken C1-S2; energy change 11.8 kcal/mol

CC(C)=[N:5]S[S:4][CH:2]([NH:1]C)[NH2:3] → CC(C)=[NH+:5]S[S-:4].C[NH:1][CH:2]=[NH:3] (fragmentation): broken N1-H6, C2-S4, N3-H7; formed N1-H7, N5-H6; energy change 25.9 kcal/mol

CC(C)=[N:5]S[S:4][CH:2]([NH:1]C)[NH2:3] → C/[N:1]=[CH:2]/[NH2:3].CC(C)=[NH+:5]S[S-:4] (fragmentation): broken N1-H6, C2-S4, N3-H7; formed N3-H6, N5-H7; energy change 26.2 kcal/mol

CNC(N)SS[N:1]=C(C)[CH3:2] → CNC(N)SS[NH:1]C(C)=[CH2:2] ([1,3] hydrogen shift): broken C2-H3; formed N1-H3; energy change 5.5 kcal/mol